Isomers by computed energy, eV (electronic energies, gas phase; best shapes found; from a machine-learned potential, ±0.03 eV)

isomer,energy
COP(=O)(O)OC,0.00
COP(=O)([O-])[OH+]C,1.33
COP1(O)(O)CO1,2.05

isomer,energy
C[C@@H]1C2(CSC2)OC[C@]1(C)S,0.00
C[C@@H]1[C@H]2CS[C@@H]2OC[C@]1(C)S,0.33
C=C(C=S)[C@@H](C)[C@@](C)(S)CO,0.53
CC/C(C=S)=C/C(C)(S)CO,0.57
C[C@H](C1=CSC1)[C@@](C)(S)CO,0.65
C/C(C=S)=C(\C)C(C)(S)CO,0.68

isomer,energy
CNCC(=O)C(O)C(C)=O,0.00
C=C(O)C(O)C(=O)CNC,0.64
CNC[C@]1(O)O[C@@H]1C(C)=O,0.88

isomer,energy
C[C@H]1C[C@@H](O)[C@](C)(CN)C1,0.00
CCCC(C)(CN)C(C)=O,0.12
CCC[C@]1(C)CNC[C@H]1O,0.40
CCC[C@]1(C)CNC[C@@H]1O,0.40
C=C(O)C(C)(CN)CCC,0.62